Isomers, calculated energies in kcal/mol (electronic energies, gas phase; best shapes found; machine-learned potential, ±0.7 kcal/mol)

CC(C)C1=COC(=N)C1 < CC(C)/C(=C/O)CC#N < CC(C)/C(C=O)=C/C=N < C/C(=C\OC#N)C(C)C < CC(C)C(C=O)C=C=N < CC(C)C1=CO[C@H]2N[C@@H]12
0.0, 3.4, 12.0, 22.1, 22.8, 27.1

CC1=C(C)OC([SiH3])O1 < C=C[C@]1(C)O[C@@H](O)[SiH2]1 < C=C=C(C)OC(O)[SiH3]
0.0, 9.3, 24.9

CC(=O)N(C)CCC#N < C=C(O)N(C)CCC#N < CC(=O)N(C)CC=C=N < C=C([O-])[NH+](C)CCC#N < CN1CC=C=NC1(C)O
0.0, 25.2, 27.5, 39.4, 65.2

C/C=C(\C(Br)=N\C)C(C)(C)O < C/C=C(\C(Br)=N/C)C(C)(C)O < C/C=C(/C(Br)=N\C)C(C)(C)O < CC1C(C(C)(C)O)=C(Br)N1C
0.0, 4.1, 7.5, 17.8

C=CNC/C(CN)=N\C#N < C=CNC/C(CN)=N/C#N < C=C(CN)N(C#N)CC=N < C=C1CNN[C]N1CC=N
0.0, 1.1, 3.2, 36.2

C/C=C/CN(C)C(=O)CS < C=CCCN(C)C(=O)CS < CN(CC1CC1)C(=O)CS < CN1C[C@H]2C[C@H]2[C@]1(O)CS < C=CCCO/C(CS)=N/C
0.0, 1.7, 6.9, 13.6, 19.2